Calculated relative energies of isomers, kcal/mol (gas phase, electronic energies; best shapes found; from a machine-learned potential, ±0.5 kcal/mol)

isomer,energy
CC/C(C#N)=C/N,0.0
CCC(C#N)C=N,6.5
CCC(=C=N)C=N,26.2
CC1C(=N)/C1=C\N,49.2

---

isomer,energy
C1NCSCO1,0.0
C/N=C/OCS,5.2
CN1COCS1,13.8
C=NCOCS,18.3

---

isomer,energy
COCOC(C)=[NH2+],0.0
CC(=[NH2+])COCO,0.7
COC[OH+]C(C)=N,43.5

---

isomer,energy
C[C@H]1CC[C@@H](S)S1,0.0
CCC(C)SC=S,12.7
CC(S)CCC=S,18.3